Computed barriers and reaction energies (gas phase, no zero-point energy; products apart; closed-shell steps only)

S[C@@H:1]1C=C[C@@H]([CH:3]=[CH2:4])[CH:2]=C1>>S[C:1]1=C[C@H:2]2[C@@H](C=C1)[C@H:3]2[CH3:4]
broken C1-H5; formed C2-C3, C4-H5
activation energy 40.2 ± 0.7 kcal/mol   ΔE = -1.9 ± 0.6 kcal/mol

C=C[C@@H:4]1C=[CH:1][C@@H](S)[CH:2]=[CH:3]1>>C=C[C:4]1=C[C@H:1]2[C@@H](S)[C@H:2]2[CH2:3]1
broken C4-H5; formed C1-C2, C3-H5
activation energy 55.3 ± 0.6 kcal/mol   ΔE = 6.6 ± 0.6 kcal/mol

C=C[C@@H]1C=C[C@@H]([SH:3])[CH:1]=[CH:2]1>>C=C[C@@H]1C=C[C@@H]2[C@H:1]([CH2:2]1)[S:3]2
broken S3-H4; formed C1-S3, C2-H4
activation energy 56.9 ± 0.6 kcal/mol   ΔE = -2.3 ± 0.6 kcal/mol

C=C[C@@H]1[CH:1]=[CH:2][C@@H:3](S)C=[CH:4]1>>C=C[C@@H]1[C@H:1]2[CH2:2][C:3](S)=C[C@@H:4]12
broken C3-H5; formed C1-C4, C2-H5
activation energy 67.8 ± 0.7 kcal/mol   ΔE = 8.9 ± 0.6 kcal/mol

S[C@H]1C=C[C@H:2]([CH:3]=[CH2:4])C=[CH:1]1>>SC1C=C[CH:2]=C[CH2:1]1.[CH:3]#[CH:4]
broken C2-C3, C4-H5; formed C1-H5
activation energy 72.0 ± 0.7 kcal/mol   ΔE = 37.9 ± 0.6 kcal/mol

N[CH2:4]/N=C(\C[C:2]#[CH:1])[CH3:3]>>N/[CH:4]=N\C(C[CH:2]=[CH2:1])=[CH2:3]
broken C3-H5, C4-H6; formed C1-H5, C2-H6
activation energy 53.5 ± 2.1 kcal/mol   ΔE = -22.7 ± 0.6 kcal/mol

C#CC/C(=N\[CH2:2][NH2:3])[CH3:1]>>C#CCC(N=[CH2:2])=[CH2:1].[NH3:3]
broken C1-H4, C2-N3; formed N3-H4
activation energy 66.8 ± 0.6 kcal/mol   ΔE = 18.7 ± 0.6 kcal/mol

NC/N=[C:3](\[CH2:2]C#[CH:1])[CH3:4]>>C(=[CH2:1])=[CH2:2].NCN=[C:3]=[CH2:4]
broken C2-C3, C4-H5; formed C1-H5
activation energy 73.8 ± 0.6 kcal/mol   ΔE = 30.3 ± 0.6 kcal/mol

C=C[C@H]1[CH:2]=[CH:1][C@@H:4](C=C)C=[CH:3]1>>C=C[C@H]1[C@H:2]2[CH2:1][C:4](C=C)=C[C@@H:3]12
broken C4-H5; formed C1-H5, C2-C3
activation energy 57.9 ± 0.4 kcal/mol   ΔE = 3.8 ± 0.4 kcal/mol

C=C[C@H]1C=C[C@@H:1]([CH:2]=[CH2:3])C=C1>>C=CC1C=C[C:1]2(C=C1)[CH2:2][CH2:3]2
broken C1-H4; formed C1-C3, C2-H4
activation energy 59.0 ± 0.5 kcal/mol   ΔE = 1.8 ± 0.4 kcal/mol

C=C[C@@H]1C=C[C@H]([CH:3]=[CH2:4])[CH:1]=[CH:2]1>>C=C[C@@H]1C=C[C@H]2[C@H:1]3[C@@H:2]1[CH2:4][C@@H:3]23
formed C1-C3, C2-C4
activation energy 67.7 ± 0.4 kcal/mol   ΔE = 11.3 ± 0.4 kcal/mol

C=C[C@H]1C=C[C@@H:2](C=C)C=[CH:1]1>>C=CC1C=C[C:2](C=C)=C[CH2:1]1
broken C2-H3; formed C1-H3
activation energy 104.7 ± 2.1 kcal/mol   ΔE = -5.2 ± 0.4 kcal/mol

C=[CH:3][C@H]1C=C[C@@H]([CH:1]=[CH2:2])C=C1>>C=[C:3]1[C@H]2C=C[C@H](C=C2)[CH2:1][CH2:2]1
broken C3-H4; formed C1-H4, C2-C3
activation energy 108.2 ± 0.4 kcal/mol   ΔE = -13.6 ± 0.4 kcal/mol

C/N=C(/C)[C:1]1([OH:2])C[O:3]1>>C/N=C(/C)[C:1](C[OH:3])=[O:2]
broken C1-O3, O2-H4; formed O3-H4
activation energy 38.0 ± 0.6 kcal/mol   ΔE = -19.2 ± 0.6 kcal/mol

C/C(=N/[CH3:1])[C:2]1(O)C[O:3]1>>C/C(N=[CH2:1])=[C:2](\O)C[OH:3]
broken C1-H4, C2-O3; formed O3-H4
activation energy 45.6 ± 0.6 kcal/mol   ΔE = -14.1 ± 0.6 kcal/mol

C/C(=N/[CH3:1])[C:2]1(O)C[O:3]1>>C/C(N=[CH2:1])=[C:2](/O)C[OH:3]
broken C1-H4, C2-O3; formed O3-H4
activation energy 62.5 ± 0.6 kcal/mol   ΔE = -15.7 ± 0.6 kcal/mol

C/[N:1]=C(\C1(O)CO1)[CH3:2]>>C[NH:1]C(C1(O)CO1)=[CH2:2]
broken C2-H3; formed N1-H3
activation energy 66.9 ± 0.6 kcal/mol   ΔE = -2.5 ± 0.6 kcal/mol

C/[N:1]=[C:2](/C)C1([OH:3])CO1>>C[NH:1][C@:2]1(C)[C@@]2(CO2)[O:3]1
broken O3-H4; formed N1-H4, C2-O3
activation energy 70.0 ± 0.6 kcal/mol   ΔE = 16.9 ± 0.6 kcal/mol